Easiest reactions found, calculated (gas phase, electronic energies; reactants and products apart; closed-shell steps only)

product, barrier, reaction energy (kcal/mol)

Start: C#CN(O)C=C
O[N+]1=CCC=[C-]1	37.1 ± 0.4	-1.6 ± 0.4  (ring closure (ring of 5))
C=C=[N+]([O-])C=C	52.7 ± 0.4	+2.4 ± 0.4  ([1,4] hydrogen shift)
C#C.C=C=NO	59.8 ± 0.5	+18.5 ± 0.4  (loss of acetylene)

* * *

Start: CO/C(C)=N/N
CC(=O)N(C)N	53.8 ± 0.4	-15.8 ± 0.4  ([1,3] shift of a group)
CO/C(C)=[NH+]/[NH-]	69.2 ± 0.5	+33.4 ± 0.4  ([1,2] hydrogen shift)
C=C(N=N)OC.[H][H]	74.3 ± 0.4	+47.5 ± 0.4  (loss of hydrogen)
C.COC#[N+][NH-]	90.9 ± 0.4	+58.5 ± 0.4  (loss of methane)

* * *

Start: C=C(C)C1(N)CC=N1
C=C/N=C(/N)C(=C)C	23.6 ± 0.6	-13.7 ± 0.6  (ring opening)
C=C/N=C(\N)C(=C)C	36.5 ± 0.6	-15.4 ± 0.6  (ring opening)
C#N.C=C(C)C(=C)N	53.3 ± 2.1	-1.7 ± 0.6  (retro-[2+2] cycloaddition)
C=C1C[C@H]2C[C@]1(N)N2	62.8 ± 0.6	-4.6 ± 0.6
C=C=C.NC1=NCC1	73.2 ± 0.6	+30.6 ± 0.6

* * *

Start: N/N=C1\CO1.N=CC(O)ON
NO[C@H](O)[C@@H](N)N/N=C1\CO1	44.8 ± 0.8	-23.0 ± 0.8  (addition)

* * *

Start: O[C@H]1CCO[C@@H](F)O1
F.O=CCCOC=O	27.4 ± 0.6	+6.8 ± 0.6  (loss of hydrogen fluoride)
O=CCCOC(O)F	47.3 ± 0.6	+5.2 ± 0.6
O/C=C\COC(O)F	76.4 ± 0.6	+13.7 ± 0.6
C=C[C@H](O)O[C@@H](O)F	82.0 ± 0.6	+11.9 ± 0.6
OC[C@@H]1CO[C@@H](F)O1	88.8 ± 0.6	+7.1 ± 0.6

* * *

Start: C/C=C(\Cl)SC.CC(Br)/C=C/F
CS[C@H](Cl)[C@@H](C)[C@H](F)/C=C(\C)Br	34.6 ± 0.8	-25.6 ± 0.8  (addition)
C=C[C@](Cl)(SC)[C@H](CF)[C@H](C)Br	42.1 ± 0.8	-16.4 ± 0.8  (addition)
C=C[C@](Cl)(SC)[C@@H](F)C[C@H](C)Br	43.5 ± 0.8	-23.0 ± 0.8  (addition)